Calculated reaction energies (gas phase, electronic energies; products apart, ions in contact; machine-learned potential)

Reactions of C/C(N)=C(\O)C(N)(S)CCCl
  C/C(N)=C(\O)C(=[NH2+])CCCl.[SH-]   ΔE = 12 ± 1 kcal/mol
  CC(=N)[C@@H](O)[C@@]([NH3+])([S-])CCCl   ΔE = 6 ± 1 kcal/mol
Reactions of C#CC#CCC#C
  C1=C=C2CC2=CC=1   ΔE = 20 ± 1 kcal/mol
Reactions of N#CC1=CCC1=C=S
  C=CC(=C=C=S)C#N   ΔE = -1 ± 1 kcal/mol
  C1=C=NSC#CCC=1   ΔE = 44 ± 1 kcal/mol
  N#CC1=C(C=S)C=C1   ΔE = 22 ± 2 kcal/mol
  N=C=C1C=CC1=C=S   ΔE = 28 ± 1 kcal/mol
Reactions of CC(N)(C[SiH3])SN
  C=C(C)SN.N[SiH3]   ΔE = 7 ± 1 kcal/mol
  C=C(N)C[SiH3].NS   ΔE = 25 ± 1 kcal/mol
  CC1(N)C[SiH2]NS1.[H][H]   ΔE = 1 ± 1 kcal/mol
  C/C(=C\[SiH3])SN.N   ΔE = 16 ± 1 kcal/mol
  C/C(=C/[SiH3])SN.N   ΔE = 16 ± 1 kcal/mol
Reactions of N#CN1C2CN21
  C=N/C=N/C#N   ΔE = -57 ± 1 kcal/mol
  C=N/C=N\C#N   ΔE = -57 ± 1 kcal/mol
  N=C=NC1C=N1   ΔE = -31 ± 1 kcal/mol
Reactions of C=C1OC2=CC1(S)CC2
  C=C1OC2(C=C1S)CC2   ΔE = -61 ± 2 kcal/mol
  C=C1CCC(=S)C(=C)O1   ΔE = -70 ± 2 kcal/mol
  S[C@@]12CC[C-]3[O+]=C1C[C@H]32   ΔE = 15 ± 2 kcal/mol
  CC1=[O+]C2=CC1([S-])CC2   ΔE = 23 ± 2 kcal/mol
  C=COC1=CC(=S)CC1   ΔE = -75 ± 2 kcal/mol